Lowest calculated barriers found (gas phase, electronic energies; relative to separate molecules; products apart, ions in contact; closed-shell steps only)

From C/N=C(/PO)C(C)(S)Cl
- C/N=C(/PO)C(C)=S.Cl: energy change +10.2 ± 0.6 kcal/mol, activation energy 41.2 ± 0.6 kcal/mol  (loss of hydrogen chloride)

From C=C(C(C)C)C(F)C(=O)O
- C/C(=C/F)C(C)C.O=C=O: energy change -10.0 ± 0.7 kcal/mol, activation energy 40.1 ± 0.7 kcal/mol  (loss of carbon dioxide)
- C/C(=C\F)C(C)C.O=C=O: energy change -10.3 ± 0.7 kcal/mol, activation energy 42.2 ± 0.7 kcal/mol  (loss of carbon dioxide)
- C=C(C(F)=C(O)O)C(C)C: energy change +21.3 ± 0.7 kcal/mol, activation energy 76.3 ± 0.7 kcal/mol  ([1,3] hydrogen shift)
- CC(C)=C1CC(O)(O)C1F: energy change +20.6 ± 0.7 kcal/mol, activation energy 76.5 ± 0.7 kcal/mol
- C=C(CF)C(C)C.O=C=O: energy change -7.9 ± 0.7 kcal/mol, activation energy 76.8 ± 0.7 kcal/mol  (loss of carbon dioxide)
- CC(C)[C@H]1COC(=O)[C@H]1F: energy change -6.8 ± 0.7 kcal/mol, activation energy 78.2 ± 0.7 kcal/mol

From NC1=NCC1=S.[SiH3]C/C=C/S
- NC1=[NH+]CC1=S.[SiH3]C/C=C/[S-]: energy change +0.8 ± 0.8 kcal/mol, activation energy 3.1 ± 0.8 kcal/mol  (hydrogen transfer between molecules)
- NC1=C(S)CN1[SiH2]C/C=C/S: energy change -31.9 ± 0.8 kcal/mol, activation energy 34.1 ± 0.8 kcal/mol  (addition)
- NC1=C2CN1[C@H](C[SiH3])[C@@H](S)S2: energy change +23.6 ± 0.8 kcal/mol, activation energy 35.6 ± 0.8 kcal/mol  ([4+2] cycloaddition)

From C=COCC(C)C(C)(C)C
- C=C(C)C(C)(C)C.CC=O: energy change +4.5 ± 0.4 kcal/mol, activation energy 48.9 ± 0.4 kcal/mol  (loss of acetaldehyde)
- CC(CCC=O)C(C)(C)C: energy change -15.7 ± 0.4 kcal/mol, activation energy 74.8 ± 0.4 kcal/mol  ([1,3] shift of a group)
- C=C(C)C.C=COCCC: energy change +21.0 ± 0.4 kcal/mol, activation energy 109.2 ± 0.4 kcal/mol

From C=C=NOC1=C(CF)CCC1
- C=C=NC1(CF)CCCC1=O: energy change -49.9 ± 0.8 kcal/mol, activation energy 9.0 ± 0.8 kcal/mol  ([1,3] shift of a group)

From OC[C@H](Cl)[C@H]1OC1=S
- O=C1S[C@H]1[C@@H](Cl)CO: energy change -18.4 ± 0.6 kcal/mol, activation energy 20.7 ± 0.6 kcal/mol  ([1,3] shift of a group)
- O[C@H]1C(=S)OC[C@@H]1Cl: energy change -30.5 ± 0.6 kcal/mol, activation energy 36.2 ± 0.6 kcal/mol
- O=C(C=S)C(Cl)CO: energy change -17.0 ± 0.6 kcal/mol, activation energy 51.3 ± 0.6 kcal/mol
- O=CC(=S)C(Cl)CO: energy change -15.7 ± 0.6 kcal/mol, activation energy 53.9 ± 0.6 kcal/mol

From C/C(S)=N\N.N#CN=C1C=C1
- C/C(S)=[N+](\N)C1([N-]C#N)C=C1: energy change +8.6 ± 0.9 kcal/mol, activation energy 14.2 ± 0.8 kcal/mol  (addition)

From C/C=N/C(CC)CBr
- Br.C=C(CC)/N=C/C: energy change +18.8 ± 0.6 kcal/mol, activation energy 58.0 ± 0.7 kcal/mol  (loss of hydrogen bromide)
- C=C.CC/N=C/CBr: energy change +32.6 ± 0.6 kcal/mol, activation energy 61.2 ± 0.6 kcal/mol  (loss of ethylene)
- C=C.CC/N=C\CBr: energy change +35.1 ± 0.6 kcal/mol, activation energy 63.7 ± 0.6 kcal/mol  (loss of ethylene)
- C/C=N/C(Br)CCC: energy change -0.9 ± 0.6 kcal/mol, activation energy 65.5 ± 0.6 kcal/mol
- C=CNC(CC)CBr: energy change +7.3 ± 0.6 kcal/mol, activation energy 71.7 ± 0.6 kcal/mol  ([1,3] hydrogen shift)
- CCC(C)/N=C(/C)Br: energy change -6.4 ± 0.6 kcal/mol, activation energy 78.7 ± 0.6 kcal/mol